Easiest reactions found, calculated (gas phase, no zero-point energy; products apart; machine-learned potential, ±0.6 kcal/mol)

# COC(C=S)(CO)CO

| product | barrier (kcal/mol) | reaction energy (kcal/mol) | kind |
|---|---|---|---|
| C=O.OCC(=CS)CO | 43.4 | 12.7 | loss of formaldehyde |
| CO[C@@]1(CO)CO[C@@H]1S | 44.1 | 8.7 |  |
| CO[C@@]1(CO)CO[C@H]1S | 49.6 | 7.4 |  |
| C=S.CO/C(=C\O)CO | 53.9 | 25.9 |  |
| CO.O/C=C(/C=S)CO | 72.9 | 1.7 | loss of methanol |
| COC1(CC=S)CO1.O | 84.7 | 17.3 | loss of water |
| C=O.COC(C=S)CO | 93.9 | 20.8 | loss of formaldehyde |